Loss of hydrogen sulfide: 6 computed examples (gas phase, electronic energies; closed-shell steps only; ±2 kJ/mol)

(barrier; kJ/mol)
CC(=C=O)C(O)S>>CC(=C=O)C=O.S  151
C/C(=C(/S)C(O)O)C(O)S>>C/C(C=O)=C(/S)C(O)O.S  175
FC1=NCNC1(F)S>>Fc1nc[nH]c1F.S  195
FC1=NCNC1(F)S>>FC1=NCN=C1F.S  209
CC(S)SCON>>C=CSCON.S  279
C[C@@]1(O)O[C@H](CN)C[C@]1(C)S>>CC1=C[C@@H](CN)O[C@@]1(C)O.S  282